Retro-[2+2] cycloaddition, calculated barrier (gas phase, no zero-point energy; closed-shell steps only; from a machine-learned potential)

barrier in kJ/mol
- N=C(O)N1COC1=O → C=NC(=N)O.O=C=O: 178 ± 2
- C=C(C)C1CCC1=O → C=C.C=C(C)C=C=O: 193 ± 1
- O=C(O)C1CCC1=O → C=C=O.C=CC(=O)O: 211 ± 2
- COC(=O)C1CCC1=O → C=C=O.C=CC(=O)OC: 211 ± 2
- CC(C)(C)C1CCC1=O → C=C.CC(C)(C)C=C=O: 220 ± 2
- Nc1ccc(C2CCC2=O)cc1 → C=C=O.C=Cc1ccc(N)cc1: 222 ± 4
- O=C1CCC1[SiH3] → C=C=O.C=C[SiH3]: 225 ± 2
- O=C1CCC1B(O)O → C=C.O=C=CB(O)O: 230 ± 2
- C=N[C@@]1(CC=O)C[C@@H](C)O1 → C=CC.C=NC(=O)CC=O: 241 ± 3
- CCC1C=C(OC(=N)C#N)O1 → C#COC(=N)C#N.CCC=O: 332 ± 3